[1,3] hydrogen shift, calculated (gas phase, no zero-point energy; closed-shell steps only; from a machine-learned potential)

barrier, reaction energy in kcal/mol
- CSC1CSC(=O)C1 → CSC1C=C(O)SC1: 76.0 ± 0.6, 20.4 ± 0.6
- CC(=O)C(=O)CC1=CCC1 → CC(=O)/C(O)=C/C1=CCC1: 70.9 ± 0.4, -4.0 ± 0.4
- COC(=O)OCS(C)=O → COC(=O)O[CH-][S+](C)O: 49.5 ± 0.6, 28.7 ± 0.6
- O=CCOC(=O)OC[N+](=O)[O-] → O=CCOC(=O)O/C=[N+](\[O-])O: 66.6 ± 0.8, 18.7 ± 0.8
- CS(=O)COC(=O)OCC(=O)O → CS(=O)COC(=O)OC=C(O)O: 76.8 ± 0.8, 26.3 ± 0.9
- CC1=C(C)N(S)C(C)OC1=O → CC1=C([O-])O[C@@H](C)[N+](=S)[C@H]1C: 62.5 ± 2.1, 39.0 ± 2.2
- NC(=O)COC(=O)OCC=O → N=C(O)COC(=O)OCC=O: 48.7 ± 0.8, 12.1 ± 0.8
- FC(=S)C1CCO1 → F/C(S)=C1/CCO1: 61.6 ± 0.5, 6.2 ± 0.5
- C[C@@H]1C[C@H](N)[C@H](CN)/C1=C/N → C[C@@H]1C[C@H](N)[C@H](CN)[C@@H]1C=N: 73.9 ± 0.8, -0.5 ± 0.8
- C/C=C(\N)NC → CC/C(N)=N/C: 54.0 ± 0.4, -9.7 ± 0.4